Calculated reactions (gas phase, no zero-point energy; relative to separate molecules; closed-shell steps only)

{
  "reactant": "CC=S.O=C1OCN=C1F",
  "reactions_kj_mol": [
    {
      "product": "C[CH-][SH+]C1(F)N=COC1=O",
      "barrier": 179,
      "error": 3,
      "type": "addition"
    },
    {
      "product": "CC(=S)N1COC(=O)C1F",
      "barrier": 228,
      "error": 3,
      "type": "addition"
    },
    {
      "product": "C=CS.O=C1OCN=C1F",
      "barrier": 256,
      "error": 9,
      "type": "hydrogen shift, carried by another molecule"
    },
    {
      "product": "CC1OC2=C(F)N(CO2)S1",
      "barrier": 294,
      "error": 3,
      "type": "[4+2] cycloaddition"
    },
    {
      "product": "O=C(CC=S)/C(F)=N\\CO",
      "barrier": 308,
      "error": 3
    }
  ]
}

{
  "reactant": "C[BH2-]N(C#[O+])CC1CCC1",
  "reactions_kj_mol": [
    {
      "product": "CBN(C=O)CC1CCC1",
      "barrier": 35,
      "error": 3,
      "type": "[1,3] hydrogen shift"
    }
  ]
}

{
  "reactant": "[SiH3]C1C=CC1",
  "reactions_kj_mol": [
    {
      "product": "C=C/C=C\\[SiH3]",
      "barrier": 134,
      "error": 3,
      "type": "ring opening"
    },
    {
      "product": "C1C[C@@H]2[SiH2][C@H]12",
      "barrier": 224,
      "error": 2
    },
    {
      "product": "C1=CC=C1.[SiH4]",
      "barrier": 353,
      "error": 1
    }
  ]
}

{
  "reactant": "CC(=N)/C=C(\\C)CO",
  "reactions_kj_mol": [
    {
      "product": "C=C(/C=C(/C)N)CO",
      "barrier": 124,
      "error": 2,
      "type": "[1,5] hydrogen shift"
    },
    {
      "product": "C/C(N)=C/C(C)=C/O",
      "barrier": 250,
      "error": 2,
      "type": "[1,5] hydrogen shift"
    },
    {
      "product": "CC(=N)CC1(C)CO1",
      "barrier": 273,
      "error": 2
    },
    {
      "product": "C[C@H](CO)[C@@H]1CC1=N",
      "barrier": 342,
      "error": 9
    },
    {
      "product": "C.C=C(C=C=N)CO",
      "barrier": 360,
      "error": 2,
      "type": "loss of methane"
    }
  ]
}

{
  "reactant": "FC(F)C1=CCC1",
  "reactions_kj_mol": [
    {
      "product": "C=CC(=C)C(F)F",
      "barrier": 151,
      "error": 2,
      "type": "ring opening"
    },
    {
      "product": "F/C=C1\\CCC1F",
      "barrier": 278,
      "error": 2,
      "type": "[1,3] shift of a group"
    },
    {
      "product": "F.F/C=C1/C=CC1",
      "barrier": 326,
      "error": 2,
      "type": "loss of hydrogen fluoride"
    },
    {
      "product": "FC(F)C1[C@H]2C[C@H]12",
      "barrier": 343,
      "error": 2
    },
    {
      "product": "C#CC(F)F.C=C",
      "barrier": 355,
      "error": 9,
      "type": "retro-[2+2] cycloaddition"
    }
  ]
}

{
  "reactant": "C/C(O)=C(\\C)F",
  "reactions_kj_mol": [
    {
      "product": "C=C=C(C)O.F",
      "barrier": 275,
      "error": 2,
      "type": "loss of hydrogen fluoride"
    },
    {
      "product": "C=C=C(C)F.O",
      "barrier": 358,
      "error": 2,
      "type": "loss of water"
    },
    {
      "product": "C=C(F)C(C)=O.[H][H]",
      "barrier": 389,
      "error": 2,
      "type": "loss of hydrogen"
    }
  ]
}